Computed reactions, easiest found (gas phase, electronic energies; reactants and products apart; ±0.6 kcal/mol)

reactant: C#[N+][O-].N#CCO
product: OCc1ncno1
barrier: 13.1 kcal/mol
reaction energy: -55.4 kcal/mol

reactant: C#[N+][O-].N#CCO
product: N#CCO/C=N\O
barrier: 28.5 kcal/mol
reaction energy: -25.1 kcal/mol

reactant: C#[N+][O-].N#CCO
product: C=O.[C-]#[N+]O.[C-]#[NH+]
barrier: 45.2 kcal/mol
reaction energy: 50.7 kcal/mol

* * *

reactant: C#[N+][O-].N#CC#N
product: N#Cc1ncno1
barrier: 13.8 kcal/mol
reaction energy: -54.1 kcal/mol

reactant: C#[N+][O-].N#CC#N
product: N=C=C=NC#[N+][O-]
barrier: 88.9 kcal/mol
reaction energy: 40.5 kcal/mol

* * *

reactant: C#[N+][O-].N#CCC(=O)O
product: N#CCC(=O)O/C=N\O
barrier: 9.5 kcal/mol
reaction energy: -22.9 kcal/mol

reactant: C#[N+][O-].N#CCC(=O)O
product: O=C(O)Cc1ncno1
barrier: 14.2 kcal/mol
reaction energy: -54.9 kcal/mol

reactant: C#[N+][O-].N#CCC(=O)O
product: N#CCC1(O)OC=NO1
barrier: 20.0 kcal/mol
reaction energy: -26.6 kcal/mol

reactant: C#[N+][O-].N#CCC(=O)O
product: N#CC(/C=N\O)C(=O)O
barrier: 42.2 kcal/mol
reaction energy: -29.8 kcal/mol

reactant: C#[N+][O-].N#CCC(=O)O
product: N#CCC(=O)O/N=C\O
barrier: 42.3 kcal/mol
reaction energy: -28.8 kcal/mol

reactant: C#[N+][O-].N#CCC(=O)O
product: N#CCC(=O)O.[C-]#[N+]O
barrier: 49.0 kcal/mol
reaction energy: 14.7 kcal/mol

reactant: C#[N+][O-].N#CCC(=O)O
product: C#N.N#CCC(=O)[OH+][O-]
barrier: 70.5 kcal/mol
reaction energy: 75.6 kcal/mol